Calculated reactions, lowest barriers found (electronic energies, gas phase; products apart; machine-learned potential)

C=CC(Cl)CCCF
1. C=C/C=C/CCF.Cl; energy change 15.1 ± 0.6 kcal/mol, barrier 53.2 ± 0.6 kcal/mol
2. FCCC[C@H]1C[C@H]1Cl; energy change 8.0 ± 0.6 kcal/mol, barrier 60.9 ± 2.1 kcal/mol
3. C=CCC(Cl)C=C.F; energy change 13.6 ± 0.6 kcal/mol, barrier 64.1 ± 0.6 kcal/mol
4. C=C=CCCCF.Cl; energy change 29.8 ± 0.6 kcal/mol, barrier 67.3 ± 0.6 kcal/mol
5. C[C@H]1[C@@H](CF)C[C@H]1Cl; energy change 1.2 ± 0.6 kcal/mol, barrier 71.7 ± 2.1 kcal/mol
6. FCCCC1(Cl)CC1; energy change 5.4 ± 0.6 kcal/mol, barrier 75.6 ± 0.6 kcal/mol

BC1=C=CCSC1
1. BC1C#CCSC1; energy change 16.6 ± 0.5 kcal/mol, barrier 24.1 ± 0.5 kcal/mol
2. B1C2=CCSCC12; energy change -7.0 ± 0.5 kcal/mol, barrier 26.8 ± 0.5 kcal/mol
3. BC#CC=C.C=S; energy change 19.1 ± 0.5 kcal/mol, barrier 29.0 ± 0.5 kcal/mol
4. BC(=C)C#C.C=S; energy change 27.9 ± 0.5 kcal/mol, barrier 33.4 ± 0.5 kcal/mol
5. C=C/C=C1\[BH2-][S+]=C1; energy change -22.6 ± 0.5 kcal/mol, barrier 59.4 ± 0.5 kcal/mol

CC#C/C(C#CO)=C\C
1. C=CC(=C=CC)C#CO; energy change 3.2 ± 0.4 kcal/mol, barrier 49.7 ± 0.4 kcal/mol
2. C=CC(=C=CO)C#CC; energy change -6.3 ± 0.4 kcal/mol, barrier 72.1 ± 0.4 kcal/mol

C=C1CONC(Cl)C1
1. C=C1CC=NOC1.Cl; energy change 11.2 ± 0.6 kcal/mol, barrier 29.9 ± 0.6 kcal/mol
2. C=C1C=CNOC1.Cl; energy change 15.3 ± 0.6 kcal/mol, barrier 33.5 ± 0.6 kcal/mol
3. C=C(C)CC(Cl)N=O; energy change 15.8 ± 0.6 kcal/mol, barrier 51.7 ± 0.7 kcal/mol